Isomers by computed energy, kJ/mol (gas phase, electronic energies; best shapes found; machine-learned potential, ±2 kJ/mol)

isomer,energy
OB(O)N1C=CC=CC1,0
C=C/C=C\C=N\B(O)O,75
OB(O)C1C=CC=NC1,77
[O-]B(O)[N+]1=CCC=CC1,83
OB(O)[N+]1=CCC=C[CH-]1,122
[O-]B(O)[N+]12CC=CC1C2,163

---

isomer,energy
C=C(C)/C(N)=N\C,0
C=C(C)C(=N)CN,6
C=C(C)C(N)C=N,25
C=C(C)C1(N)CN1,76
C=[NH+][C-](N)C(=C)C,129
C=C(C)C1(N)[CH-][NH2+]1,274

---

isomer,energy
C/C(C=O)=C\C=C/N,0
C/C(C=O)=C/C=C\N,12
CC(C=O)C=C=CN,109
C/C(C=C=CN)=C/O,114

---

isomer,energy
CC[C@](C)(Cl)[C@H](C)Br,0
CC(Br)C(C)(C)CCl,7
CC[C@H](C)[C@](C)(Cl)Br,20

---

isomer,energy
COC[C@]1(N)NC=NN[C@@H]1N,0
COC[C@]1(N)NC=[NH+][N-][C@@H]1N,98
COC[C@]1([NH3+])N=C[N-]N[C@@H]1N,110
COC[C@]1(N)N[C]NN[C@@H]1N,113
CO[CH-][C@]1([NH3+])NC=NN[C@@H]1N,273

---

isomer,energy
N#C/C(=C\O)CBr,0
N#CC(C=O)CBr,5
C=C(C#N)C(O)Br,24
N=C=C(C=O)CBr,66
[C-]#[N+]/C(=C\O)CBr,96